Calculated barriers (gas phase, electronic energies; relative to separate molecules; closed-shell steps only; from a machine-learned potential)

Reactions of C/C=C(/S)CBr.COSC#CCl
* C=CC(S)(CBr)/C(=C/Cl)SOC, barrier 29.4 ± 0.8 kcal/mol

Reactions of C#C[C@H]1[C@H]2[C@H](CC)[C@@H]12
* C#C/C=C\C=C\CC, barrier 50.9 ± 2.0 kcal/mol
* C=C=CC1C=C1CC, barrier 62.6 ± 0.5 kcal/mol
* C#C/C=C/C=C\CC, barrier 69.3 ± 2.0 kcal/mol

Reactions of CO[C@@H]1[C@H]2[C@@H](c3ccco3)[C@@H]12
* COC1=CC1/C=C1\CC=CO1, barrier 65.9 ± 0.4 kcal/mol

Reactions of C[C@H]1OBC[C@H](C=O)C1=O
* CC1OBC/C(=C/O)C1=O, barrier 60.8 ± 0.7 kcal/mol
* CC1OBCC(C=O)=C1O, barrier 61.2 ± 0.7 kcal/mol
* CC1=C2O[C@@H](O)[C@H]2CBO1, barrier 62.0 ± 0.7 kcal/mol
* C=CC(=O)C(C=O)CBO, barrier 72.1 ± 0.7 kcal/mol
* CC1=C(O)C(C=O)CBO1, barrier 72.5 ± 0.7 kcal/mol
* CC(C=O)OB/C=C/C=O, barrier 76.8 ± 0.7 kcal/mol

Reactions of CC1=C(C=O)C(Cl)C1
* C=C(C)/C(C=O)=C/Cl, barrier 34.0 ± 0.6 kcal/mol
* C=C1CC(Cl)/C1=C/O, barrier 36.6 ± 0.6 kcal/mol
* CC1(Cl)CC=C1C=O, barrier 51.8 ± 0.6 kcal/mol
* CC1=CC=C1C=O.Cl, barrier 62.8 ± 0.6 kcal/mol
* CC1=CC(Cl)/C1=C/O, barrier 81.1 ± 0.6 kcal/mol

Reactions of CC(=O)O[C@H]1[C@H]2C[C@H]21
* C=C/C=C/OC(C)=O, barrier 43.7 ± 0.3 kcal/mol
* C=C=O.O[C@@H]1[C@@H]2C[C@H]12, barrier 75.8 ± 0.3 kcal/mol

Reactions of C=C=C(OC)OCCC
* C=CC.C=CC(=O)OC, barrier 36.8 ± 0.4 kcal/mol
* CC#COC.CCC=O, barrier 51.0 ± 0.4 kcal/mol
* C=O.CC#COCCC, barrier 53.5 ± 0.4 kcal/mol

Reactions of C=C(Cl)OO.ClC1CCNO1
* C[C@](Cl)(OO)N1CC[C@H](Cl)O1, barrier 53.1 ± 0.8 kcal/mol